Calculated reaction energies (gas phase, no zero-point energy; relative to separate molecules; products apart, ions in contact; closed-shell steps only; machine-learned potential, ±0.6 kcal/mol)

C=CC(C)(C)[CH:1](N)[Br:2]>>C=CC(C)(C)[CH:1]=[NH2+].[Br-:2]
broken C1–Br2
energy change 10.1 kcal/mol

C[C:2](C)(C=[CH2:1])[CH:3](Br)[NH2:4]>>Br[CH:3]=[NH:4].C[C:2](C)=C[CH3:1]
broken C2–C3, N4–H5; formed C1–H5
energy change 20.1 kcal/mol

CC(C)(C(Br)[NH2:3])[CH:2]=[CH2:1]>>CC1(C)[C@@H](Br)[NH:3][C@@H:2]1[CH3:1]
broken N3–H4; formed C1–H4, C2–N3
energy change 4.2 kcal/mol

C=C[C:1](C)(C)[CH:2](Br)[NH2:3]>>Br[CH:2]=[NH:3].C=C[CH:1](C)C
broken C1–C2, N3–H4; formed C1–H4
energy change 23.1 kcal/mol

C[C@H]1OC[C@@](C)([CH:2]=[NH:3])[NH:1]1>>C[C@H]1OC[C@]2(C)[N:1]1[C@@H:2]2[NH2:3]
broken N1–H4; formed N1–C2, N3–H4
energy change 11.7 kcal/mol

C[C@H]1OC[C@@](C)([CH:2]=N)[NH:1]1>>C[C@H]1OC[C@@](C)([C-:2]=N)[NH2+:1]1
broken C2–H3; formed N1–H3
energy change 64.2 kcal/mol

C[C@H]1OC[C@:2](C=N)([CH3:3])[NH:1]1>>CC(OC[C:2](C=N)=[CH2:3])[NH2:1]
broken N1–C2, C3–H4; formed N1–H4
energy change 13.0 kcal/mol

C[C@@]1(C=N)CO[C@H:2]([CH3:1])[NH:3]1>>CC(C=N)(CO[CH:2]=[CH2:1])[NH2:3]
broken C1–H4, C2–N3; formed N3–H4
energy change 16.6 kcal/mol

C[C:4](c1nnon1)=[CH2:3].F[C:1]12CC[P:2]1C2>>C[C@:4]1(c2nnon2)[P:2]2CC[C@@:1](F)(C2)[CH2:3]1
broken C1–P2; formed C1–C3, P2–C4
energy change -56.0 kcal/mol

CC[C@H](N)[O:1][C@H:2](N)[OH:3]>>CCC(N)[OH:1].N[CH:2]=[O:3]
broken O1–C2, O3–H4; formed O1–H4
energy change 1.0 kcal/mol

Cl[C@@H]1OC[C@@:2]([OH:1])([Br:3])O1>>ClC1OC[C:2](=[O:1])O1.[BrH:3]
broken O1–H4, C2–Br3; formed Br3–H4
energy change -1.3 kcal/mol

O[C@:1]1([Br:2])O[C@H](Cl)O[CH2:3]1>>O[C:1]1=[CH:3]OC(Cl)O1.[BrH:2]
broken C1–Br2, C3–H4; formed Br2–H4
energy change 25.6 kcal/mol

Cl[C@@H]1OC[C@:2](Br)([OH:1])[O:3]1>>ClC(OC[C:2](Br)=[O:1])[OH:3]
broken O1–H4, C2–O3; formed O3–H4
energy change 0.2 kcal/mol

O1[CH2:4][C@@:2]([OH:1])([Br:3])[O:7][C@@H:5]1[Cl:6]>>O([CH:4]=[C:2]=[O:1])[CH:5]=[O:7].[BrH:3].[ClH:6]
broken O1–H8, C2–Br3, C2–O7, C4–H9, C5–Cl6; formed Br3–H8, Cl6–H9
energy change 31.3 kcal/mol

C1O[C@@H:4]([Cl:5])[O:6][C@:2]1([OH:1])[Br:3]>>C(O[CH:4]=[O:6])[C:2](=[O:1])[Cl:5].[BrH:3]
broken O1–H7, C2–Br3, C2–O6, C4–Cl5; formed C2–Cl5, Br3–H7
energy change -4.1 kcal/mol

O[C@]1(Br)O[C@H:3]([Cl:4])[O:2][CH2:1]1>>OC(Br)(O[CH:3]=[O:2])[CH2:1][Cl:4]
broken C1–O2, C3–Cl4; formed C1–Cl4
energy change -10.9 kcal/mol

C#C[CH2:3]C(Cl)=[CH2:4].CS[C:1](Cl)=[S:2]>>C#C/[CH:3]=C(\Cl)[CH2:4][S:2][CH:1](Cl)SC
broken C3–H5; formed C1–H5, S2–C4
energy change -13.8 kcal/mol

C=C(Cl)[CH2:4]C#[CH:3].CS[C:1](Cl)=[S:2]>>C=C(Cl)[CH:4]=C=[CH:3][S:2][CH:1](Cl)SC
broken C4–H5; formed C1–H5, S2–C3
energy change -13.2 kcal/mol

C=C(Cl)[CH2:4]C#[CH:3].CS[C:1](Cl)=[S:2]>>C=C(Cl)[CH:4]=C=[CH:3][C:1](Cl)(SC)[SH:2]
broken C4–H5; formed C1–C3, S2–H5
energy change -13.8 kcal/mol

C=C(Cl)C[C:4]#[CH:3].CS[C:1](=S)[Cl:2]>>C=C(Cl)C/[C:4]([C:1](=S)SC)=[CH:3]/[Cl:2]
broken C1–Cl2; formed C1–C4, Cl2–C3
energy change -39.6 kcal/mol

CC(/C(Cl)=C(/CN)[OH:2])=[CH2:1]>>CC(=C(Cl)C(CN)=[O:2])[CH3:1]
broken O2–H3; formed C1–H3
energy change -8.3 kcal/mol

CC(/C(Cl)=C(\O)[CH2:2]N)=[CH2:1]>>CC(=C(Cl)/C(O)=[CH:2]/N)[CH3:1]
broken C2–H3; formed C1–H3
energy change -3.5 kcal/mol

C=[C:1](/C(Cl)=C(/CN)[OH:3])[CH3:2]>>C=[C:1]=C(Cl)C(CN)=[O:3].[CH4:2]
broken C1–C2, O3–H4; formed C2–H4
energy change 27.8 kcal/mol

C=C(C)/[C:1](Cl)=[C:2](\O)C[NH2:3]>>C=C(C)[C@@H:1](Cl)[C@:2]1(O)C[NH:3]1
broken N3–H4; formed C1–H4, C2–N3
energy change 14.3 kcal/mol

C=C(C)/C(Cl)=[C:1](\[OH:2])[CH2:3]N>>C=C(C)C(Cl)=[C:1]=[CH:3]N.[OH2:2]
broken C1–O2, C3–H4; formed O2–H4
energy change 26.7 kcal/mol

C=C(C)/C(Cl)=[C:1](\[OH:2])[CH2:3]N>>C=C(C)C(Cl)=[C:1]=[O:2].N[CH3:3]
broken C1–C3, O2–H4; formed C3–H4
energy change 26.7 kcal/mol

C[SiH2]/C=[C:3](/[O:2]C#[CH:1])[NH2:4]>>C(=[CH2:1])=[O:2].C[SiH2]C=[C:3]=[NH:4]
broken O2–C3, N4–H5; formed C1–H5
energy change -14.5 kcal/mol